CC1CO1 with 9 partners: lowest calculated barriers found (gas phase, no zero-point energy; reactants and products apart; closed-shell steps only; machine-learned potential)

| partner | products | barrier (kcal/mol) | reaction energy (kcal/mol) |
|---|---|---|---|
| diazomethane | N#N.[CH2-][O+]1CC1C | 27.6 ± 0.5 | 18.8 ± 0.5 |
| methylenetrimethylphosphorane | CC1CCP(C)(C)(C)O1 | 38.0 ± 0.8 | -58.5 ± 0.6 |
| methanol | COC(C)CO | 44.7 ± 0.3 | -29.5 ± 0.2 |
| hydrazine | CC(CO)NN | 48.2 ± 0.4 | -30.3 ± 0.4 |
| ammonia | CC(O)CN | 51.6 ± 0.3 | -29.4 ± 0.3 |
| cyclopentadiene | C[C@]1([C@H]2C=CCC2)CO1 | 53.1 ± 0.4 | -23.1 ± 0.4 |
| N,N-dimethylvinylamine | [CH2-]/[N+](C)=C\CC(C)CO | 53.8 ± 0.6 | -6.9 ± 0.6 |
| 1,3-butadiene | C/C=C\C[C@H]1O[C@@H]1C | 55.9 ± 0.3 | -24.9 ± 0.3 |
| imidazole | CC(O)Cc1cnc[nH]1 | 59.8 ± 0.7 | -41.2 ± 0.6 |